Loss of methane, calculated barrier and reaction energy (gas phase, electronic energies; products apart; closed-shell steps only; from a machine-learned potential)

barrier, reaction energy in kJ/mol
CC(=O)/C=C(\O)CCl → C.O=C=CC(=O)CCl: 274 ± 3, 98 ± 2
CC(=O)/C=C(\O)C(C)=O → C.CC(=O)C(=O)C=C=O: 290 ± 2, 86 ± 2
CS/N=C(\C)C=O → C.C=C(C=O)N=S: 334 ± 2, 189 ± 9
CC1=CN(C)C1CS → C.CC1=CN=C1CS: 345 ± 9, 154 ± 2
C[SiH2]/C=C(/C)N → C.CC(=N)C=[SiH2]: 259 ± 2, 191 ± 2
CCO[C@@](C)(S)[C@H](C)CS → C.CCOC(=S)C(C)CS: 359 ± 9, 15 ± 3
CC(=O)/C=C(\O)B(O)O → C.O=C=CC(=O)B(O)O: 300 ± 3, 105 ± 3
CC(=O)/C=C(\O)CC(C)=O → C.CC(=O)CC(=O)C=C=O: 271 ± 2, 96 ± 2
CC(=O)/C=C(\O)S(C)(=O)=O → C.CS(=O)(=O)C(=O)C=C=O: 269 ± 3, 83 ± 3
C/C=C1/C(C)=NC(C)CN1C → C.C=CC1=NCC(C)N=C1C: 298 ± 9, 47 ± 3